Calculated reactions (electronic energies, gas phase; closed-shell steps only; ±0.05 eV)

C=CC(O[C:1](CCl)=[O:2])c1c[cH:4]c(C#N)c[cH:3]1 → C=C[C@H]1O[C@:1]2(CCl)[O:2][C@@H:4]3C=C1[C@H:3]2C=C3C#N (rearrangement): formed C1–C3, O2–C4; barrier 3.31 eV, energy change +2.77 eV